Easiest reactions found, calculated (gas phase, no zero-point energy; relative to separate molecules; ±3 kJ/mol)

C=P.NC(=O)CC=C=O
  CPOC(=N)CC=C=O   energy change -87 kJ/mol, Ea = 81 kJ/mol  (addition)
  C=PC(C=O)CC(N)=O   energy change -119 kJ/mol, Ea = 109 kJ/mol  (addition)
  N=C(CC=C=O)OCP   energy change -2 kJ/mol, Ea = 131 kJ/mol  (addition)
  CPOC#CCC(N)=O   energy change -30 kJ/mol, Ea = 133 kJ/mol  (addition)
  NC(=O)CC#COCP   energy change +70 kJ/mol, Ea = 179 kJ/mol  (addition)

CC(=C=O)C(C)C.P
  CC(C)C(C)(P)C=O   energy change -100 kJ/mol, Ea = 188 kJ/mol  (addition)

CC(=C=O)OC(F)(F)F.P
  CC(P)(C=O)OC(F)(F)F   energy change -133 kJ/mol, Ea = 135 kJ/mol  (addition)
  C/C(OC(F)(F)F)=C(\O)P   energy change -110 kJ/mol, Ea = 248 kJ/mol  (addition)